Calculated relative energies of isomers, kcal/mol (electronic energies, gas phase; best shapes found; ±0.6 kcal/mol)

isomer,energy
CC1=CCC(Cl)=N1,0.0
CC1=NC(Cl)=CC1,1.4
CC1=NC(Cl)C=C1,2.1
C=C=CCC(=N)Cl,29.8

isomer,energy
CC(=O)NC(O)CP(C)C,0.0
C/C(O)=N\C(O)CP(C)C,15.9
C=C(O)NC(O)CP(C)C,27.2
C/C([O-])=N/C([OH2+])CP(C)C,53.3